Ring opening, calculated (gas phase, no zero-point energy; machine-learned potential)

barrier, reaction energy in kcal/mol
- OC12CC1=CNS2 → OC1=C(/C=[NH+]\[S-])C1: 16 ± 1, -6 ± 1
- COC1[C@@H]2N[C@@H]12 → COC1C=[NH+][CH-]1: 42 ± 1, 9 ± 1
- O=C1[C@@H]2C(Br)=C=N[C@H]12 → [O-]c1c[n+]#cc(Br)c1: 2 ± 2, -48 ± 2
- CCC1=C(Cl)ON1 → CCC(=N)C(=O)Cl: 17 ± 1, -70 ± 1
- N#CC1(O)C=C1N → N#C/C(O)=C\[C]N: 27 ± 1, 5 ± 1
- C1SNC2CC1=NS2 → C=C1CC(N[S-])[S+]=N1: 23 ± 2, 13 ± 2
- O=C1C=C(C(=O)F)S1 → O=C=CC(=S)C(=O)F: 6 ± 1, -3 ± 1